Calculated start, saddle point and product (gas phase, electronic energies; machine-learned potential, ±2 kJ/mol)

CC#C[SiH2]OCCCl → C=CO[SiH2]C#CC.Cl (loss of hydrogen chloride)

Reactant (Å):
C -1.117 1.287 -0.945
O -1.837 0.243 -0.326
Si -1.485 -0.322 1.169
C -1.133 1.095 -2.439
Cl -0.159 -0.317 -2.924
C 0.272 -0.757 1.293
C 1.446 -1.057 1.377
C 2.850 -1.433 1.480
H -0.083 1.319 -0.589
H -1.594 2.246 -0.719
H -2.336 -1.500 1.365
H -1.773 0.702 2.192
H -2.146 0.921 -2.788
H -0.712 1.963 -2.938
H 3.402 -1.091 0.607
H 2.948 -2.515 1.544
H 3.300 -0.993 2.368

Transition state (Å), 259 kJ/mol above it:
C -1.234 1.122 -0.932
O -2.026 0.250 -0.237
Si -1.686 -0.186 1.330
C -1.179 1.021 -2.319
Cl 0.967 -0.223 -2.620
C 0.056 -0.623 1.446
C 1.243 -0.882 1.401
C 2.661 -1.193 1.334
H -0.140 0.602 -1.246
H -0.974 2.063 -0.456
H -2.584 -1.307 1.611
H -1.969 0.960 2.211
H -1.659 0.205 -2.834
H -0.716 1.804 -2.897
H 3.084 -0.782 0.419
H 2.813 -2.271 1.328
H 3.186 -0.773 2.189

Product (Å), at 47 kJ/mol:
C -1.483 1.190 -0.961
O -2.093 0.200 -0.261
Si -1.720 -0.135 1.314
C -1.463 1.212 -2.293
Cl 1.724 -0.458 -2.260
C 0.021 -0.595 1.434
C 1.204 -0.876 1.426
C 2.620 -1.212 1.396
H 0.586 0.084 -2.006
H -1.019 1.976 -0.371
H -2.608 -1.234 1.696
H -1.960 1.065 2.135
H -1.934 0.429 -2.870
H -0.994 2.036 -2.803
H 3.068 -0.827 0.481
H 2.757 -2.291 1.418
H 3.136 -0.777 2.250

Changing bonds at start, saddle and product (Å; atoms numbered as listed): C1–H9 1.09, 1.25, 2.57; C4–Cl5 1.78, 2.50, 3.60; Cl5–H9 2.85, 1.95, 1.29


CC(=C=S)SC(=O)O → CC1SC1=S.O=C=O (loss of carbon dioxide)

Reactant (Å):
C -1.141 -0.292 1.202
C 0.086 0.362 0.628
C 1.293 0.276 1.158
S 2.717 0.168 1.760
S -0.036 1.416 -0.788
C 0.180 0.277 -2.162
O -0.006 0.664 -3.274
O 0.556 -0.972 -1.868
H -1.865 0.467 1.495
H -1.611 -0.934 0.458
H -0.886 -0.891 2.075
H 0.717 -1.036 -0.915

Transition state (Å), 123 kJ/mol above it:
C -1.159 -0.394 1.209
C 0.073 0.009 0.425
C 1.255 0.351 1.040
S 2.611 0.651 1.665
S 0.008 1.364 -0.780
C 0.361 0.132 -2.300
O 0.340 0.690 -3.359
O 0.535 -1.022 -1.865
H -1.533 0.439 1.801
H -1.926 -0.692 0.499
H -0.938 -1.232 1.867
H 0.380 -0.790 -0.435

Product (Å), at -67 kJ/mol:
C -1.262 -0.280 1.691
C -0.445 -0.207 0.431
C 0.786 0.571 0.399
S 2.298 0.659 0.915
S -0.422 1.396 -0.523
C 1.299 -0.212 -2.979
O 1.519 0.739 -3.603
O 1.079 -1.173 -2.364
H -1.176 0.648 2.251
H -2.310 -0.463 1.462
H -0.892 -1.097 2.309
H -0.471 -1.072 -0.222

Changing bonds at start, saddle and product (Å; atoms numbered as listed): S5–C6 1.80, 1.99, 3.40; O8–H12 0.97, 1.46, 2.65; C2–H12 2.17, 1.21, 1.08; C3–S5 2.62, 2.43, 1.73


C/[N+]([O-])=C\c1cccs1 → CN1OC1c1cccs1 (ring closure (ring of 3))

Reactant (Å):
C -0.596 -1.060 -0.557
N 0.350 -1.885 -0.948
C 1.776 -1.588 -0.761
O 0.089 -2.998 -1.515
C -0.470 0.228 0.068
C -1.567 0.936 0.515
C -1.239 2.193 1.074
C 0.103 2.440 1.045
S 0.974 1.147 0.340
H -1.592 -1.430 -0.746
H 2.301 -2.486 -1.061
H 2.065 -0.749 -1.391
H 1.973 -1.354 0.282
H -2.572 0.547 0.438
H -1.963 2.881 1.481
H 0.632 3.307 1.402

Transition state (Å), 194 kJ/mol above it:
C -0.544 -1.185 -0.298
N 0.434 -2.038 -0.601
C 1.840 -1.731 -0.549
O -0.070 -2.141 -1.947
C -0.477 0.177 0.133
C -1.602 0.929 0.422
C -1.301 2.248 0.812
C 0.050 2.484 0.817
S 0.953 1.121 0.345
H -1.534 -1.618 -0.352
H 2.370 -2.595 -0.940
H 2.089 -0.862 -1.163
H 2.133 -1.569 0.488
H -2.599 0.524 0.342
H -2.037 2.989 1.078
H 0.559 3.398 1.075

Product (Å), at 45 kJ/mol:
C -0.493 -1.147 -0.963
N 0.323 -2.230 -0.492
C 1.416 -1.886 0.406
O 0.534 -1.559 -1.821
C -0.437 0.238 -0.447
C -1.337 0.835 0.394
C -1.012 2.189 0.670
C 0.119 2.592 0.015
S 0.793 1.334 -0.928
H -1.490 -1.468 -1.248
H 2.246 -2.555 0.193
H 1.747 -0.852 0.327
H 1.059 -2.081 1.416
H -2.199 0.323 0.795
H -1.589 2.833 1.314
H 0.587 3.561 0.034

Changing bonds at start, saddle and product (Å; atoms numbered as listed): C1–O4 2.27, 1.96, 1.40